Reactions found by calculation (gas phase, electronic energies; relative to separate molecules; products apart, ions in contact; ±3 kJ/mol)

C=[C:1]=C[C:2](F)(CC)[S:3]C(C)=[CH2:4]>>C=[C:1](/C=[C:2](/F)CC)[CH2:4]C(C)=[S:3]
broken C2-S3; formed C1-C4
barrier 121 kJ/mol, ΔE -79 kJ/mol

C=C=C[C:1](SC(=C)C)([F:2])[CH2:3]C>>C=C=C/[C:1](SC(=C)C)=[CH:3]/C.[FH:2]
broken C1-F2, C3-H4; formed F2-H4
barrier 212 kJ/mol, ΔE 38 kJ/mol


NC(=C=C=[CH2:1])[OH:2].S=CC(C#[CH:3])=[S:4]>>NC(C#C[CH2:1][CH:3]=C=C(C=S)[SH:4])=[O:2]
broken O2-H5; formed C1-C3, H5-S4
barrier 5 kJ/mol, ΔE -229 kJ/mol


C=C(F)[S:1][C:2](N)(NN)OC>>C=C(F)[S-:1].CO[C:2](=[NH2+])NN
broken S1-C2
barrier 21 kJ/mol, ΔE 15 kJ/mol

C=C(F)S[C:1](NN)([NH2:2])[O:3]C>>C=C(F)S[C:1](NN)=[NH:2].C[OH:3]
broken C1-O3, N2-H4; formed O3-H4
barrier 203 kJ/mol, ΔE 42 kJ/mol

C=C(F)S[C:1](N)([NH:2]N)[O:3]C>>C=C(F)S/[C:1](N)=[N:2]\N.C[OH:3]
broken C1-O3, N2-H4; formed O3-H4
barrier 215 kJ/mol, ΔE 38 kJ/mol

CO[C:3]([S:2]C(F)=[CH2:1])([NH2:4])[NH:5]N>>CO/[C:3]([NH2:4])=[N:5]\N.FC([CH3:1])=[S:2]
broken S2-C3, N4-H6, N5-H7; formed C1-H6, N4-H7
barrier 234 kJ/mol, ΔE -4 kJ/mol

COC(N)(N[NH2:3])S[C:2](F)=[CH2:1]>>CO[C@]1(N)N[NH:3][C@:2](F)([CH3:1])S1
broken N3-H4; formed C1-H4, C2-N3
barrier 237 kJ/mol, ΔE -107 kJ/mol

C=[C:1](F)[S:2][C:3](N)(NN)[O:4]C>>C=[C:1](F)[O:4]C.NN[C:3](N)=[S:2]
broken C1-S2, C3-O4; formed C1-O4
barrier 258 kJ/mol, ΔE -29 kJ/mol